[3+2] cycloaddition, calculated reaction energy and barrier (electronic energies, gas phase; relative to separate molecules; ±0.8 kcal/mol)

(reaction energy, barrier; kcal/mol)
C#[N+][O-].CSC(=O)CC(C)=O>>CSC(=O)CC1(C)OC=NO1  -36  15
C=[O+][O-].CSC(=O)C[Si](C)(C)C>>CSC1(C[Si](C)(C)C)OCOO1  -39  1
C=[O+][O-].CSC(=O)CC(=O)O>>CSC(=O)CC1(O)OCOO1  -42  1
CSC(=O)CC(N)=O.[N-]=[N+]=N>>CSC(=O)CC1(N)N=NNO1  +33  52
C=[N+](C)[O-].CSC(=O)CN>>CSC1(CN)OCN(C)O1  -8  16
C#[N+][O-].C=C(C)CC(=O)SC>>C=C(C)CC1(SC)OC=NO1  -26  22
C=[N+]=[N-].CSC(=O)CS(C)(=O)=O>>CSC1(CS(C)(=O)=O)CN=NO1  +2  20
CN=[N+]=[N-].CSC(=O)CCC(C)=O>>CSC1(CCC(C)=O)N=NN(C)O1  +23  42
C#CCC(=O)SC.C=[N+](C)[O-]>>CSC(=O)CC1=CCN(C)O1  -49  13
CN=[N+]=[N-].CSC(=O)CCO>>CSC1(CCO)ON=NN1C  +14  31
C=[O+][O-].CSC(=O)CCCl>>CSC1(CCCl)OCOO1  -42  -1
C=CCCC(=O)SC.C=[N+](C)[O-]>>CSC(=O)CCC1CON(C)C1  -30  16